Computed reactions and their energies (gas phase, electronic energies; reactants and products apart; machine-learned potential, ±0.7 kcal/mol)

C=CCC1CC[CH:1]=[CH:2]1.[SH2:3] → C=CC[C@@H]1CC[C@H:1]([SH:3])[CH2:2]1 (addition): broken S3–H4; formed C1–S3, C2–H4; energy change -19 kcal/mol

C=CCC1CC[CH:1]=[CH:2]1.[SH2:3] → C=CC[C@@H]1CC[C@@H:1]([SH:3])[CH2:2]1 (addition): broken S3–H4; formed C1–S3, C2–H4; energy change -19 kcal/mol

C1=CC(C[CH:1]=[CH2:2])CC1.[SH2:3] → C1=C[C@H](C[C@@H:1]([CH3:2])[SH:3])CC1 (addition): broken S3–H4; formed C1–S3, C2–H4; energy change -22 kcal/mol

C=CCC1CC[CH:1]=[CH:2]1.[SH2:3] → C=CC[C@@H]1CC[CH2:1][C@H:2]1[SH:3] (addition): broken S3–H4; formed C1–H4, C2–S3; energy change -20 kcal/mol

* * *

N#CCC1CC[CH:1]=[CH:2]1.O[BH2:3] → N#CC[C@@H]1CC[C@H:1]([BH:3]O)[CH2:2]1 (addition): broken B3–H4; formed C1–B3, C2–H4; energy change -31 kcal/mol

N#CCC1CC[CH:1]=[CH:2]1.O[BH2:3] → N#CC[C@@H]1CC[C@@H:1]([BH:3]O)[CH2:2]1 (addition): broken B3–H4; formed C1–B3, C2–H4; energy change -30 kcal/mol

C1=CC(C[C:1]#[N:2])CC1.O[BH2:3] → O[BH:3][C:1](CC1C=CCC1)=[NH:2] (addition): broken B3–H4; formed C1–B3, N2–H4; energy change -14 kcal/mol

B[OH:3].N#CCC1CC[CH:1]=[CH:2]1 → B[O:3][C@@H:2]1[C@H](CC#N)CC[CH2:1]1 (addition): broken O3–H4; formed C1–H4, C2–O3; energy change -15 kcal/mol

* * *

NC1CC[CH:1]=[CH:2]1.O[BH2:3] → N[C@@H]1CC[CH2:1][C@H:2]1[BH:3]O (addition): broken B3–H4; formed C1–H4, C2–B3; energy change -30 kcal/mol

B[OH:3].NC1CC[CH:1]=[CH:2]1 → B[O:3][C@H:2]1[C@H](N)CC[CH2:1]1 (addition): broken O3–H4; formed C1–H4, C2–O3; energy change -15 kcal/mol

B[OH:3].NC1CC[CH:1]=[CH:2]1 → B[O:3][C@@H:1]1CC[C@@H](N)[CH2:2]1 (addition): broken O3–H4; formed C1–O3, C2–H4; energy change -14 kcal/mol

* * *

CP(C)C1CC[CH:1]=[CH:2]1.O[BH2:3] → CP(C)[C@@H]1CC[CH2:1][C@@H:2]1[BH:3]O (addition): broken B3–H4; formed C1–H4, C2–B3; energy change -30 kcal/mol

B[OH:3].CP(C)C1CC[CH:1]=[CH:2]1 → B[O:3][C@@H:1]1CC[C@@H](P(C)C)[CH2:2]1 (addition): broken O3–H4; formed C1–O3, C2–H4; energy change -15 kcal/mol

B[OH:3].CP(C)C1CC[CH:1]=[CH:2]1 → B[O:3][C@H:1]1CC[C@@H](P(C)C)[CH2:2]1 (addition): broken O3–H4; formed C1–O3, C2–H4; energy change -14 kcal/mol

B[OH:3].CP(C)C1CC[CH:1]=[CH:2]1 → B[O:3][C@@H:2]1[C@H](P(C)C)CC[CH2:1]1 (addition): broken O3–H4; formed C1–H4, C2–O3; energy change -14 kcal/mol

* * *

O[BH2:3].c1ccc(OC2CC[CH:1]=[CH:2]2)cc1 → O[BH:3][C@@H:2]1[C@H](Oc2ccccc2)CC[CH2:1]1 (addition): broken B3–H4; formed C1–H4, C2–B3; energy change -32 kcal/mol

B[OH:3].c1ccc(OC2CC[CH:1]=[CH:2]2)cc1 → B[O:3][C@H:1]1CC[C@@H](Oc2ccccc2)[CH2:2]1 (addition): broken O3–H4; formed C1–O3, C2–H4; energy change -14 kcal/mol

* * *

CCC1CC[CH:1]=[CH:2]1.O[BH2:3] → CC[C@@H]1CC[C@H:1]([BH:3]O)[CH2:2]1 (addition): broken B3–H4; formed C1–B3, C2–H4; energy change -30 kcal/mol

C[CH2:1]C1C=CCC1.O[BH2:2] → C[C@H:1]([C@H]1C=CCC1)[BH:2]O.[H:3][H:4] (exchange): broken C1–H3, B2–H4; formed C1–B2, H3–H4; energy change 4 kcal/mol